Calculated reaction energies (gas phase, electronic energies; reactants and products apart; closed-shell steps only; machine-learned potential)

Reactant: CON1CPCC1C
Product: CC1CPC=N1.CO
Reaction energy: -19 ± 1 kcal/mol

Reactant: CON1CPCC1C
Product: CC1=NCPC1.CO
Reaction energy: -24 ± 1 kcal/mol


Reactant: O=C1CCNC1CO
Product: C=O.OC1=CNCC1
Reaction energy: 36 ± 1 kcal/mol

Reactant: O=C1CCNC1CO
Product: O[C@]12CCN[C@H]1CO2
Reaction energy: 14 ± 1 kcal/mol

Reactant: O=C1CCNC1CO
Product: C=C1NCCC1=O.O
Reaction energy: 7 ± 1 kcal/mol

Reactant: O=C1CCNC1CO
Product: C=NC(CO)C(C)=O
Reaction energy: 15 ± 1 kcal/mol

Reactant: O=C1CCNC1CO
Product: OCC1NCC=C1O
Reaction energy: 11 ± 1 kcal/mol

Reactant: O=C1CCNC1CO
Product: OCC1=C(O)CCN1
Reaction energy: 12 ± 1 kcal/mol


Reactant: CC1=CC(=S)CO1
Product: CC(=O)/C=C1\CS1
Reaction energy: 17 ± 1 kcal/mol

Reactant: CC1=CC(=S)CO1
Product: Cc1cc(S)co1
Reaction energy: -1 ± 1 kcal/mol

Reactant: CC1=CC(=S)CO1
Product: CC1=[O+]C=C([S-])C1
Reaction energy: 39 ± 1 kcal/mol

Reactant: CC1=CC(=S)CO1
Product: CC1=C=C(S)CO1
Reaction energy: 55 ± 1 kcal/mol

Reactant: CC1=CC(=S)CO1
Product: C=C1C=C([S-])C[OH+]1
Reaction energy: 62 ± 1 kcal/mol


Reactant: CSC1=C(C)CCC1Br
Product: Br.CSC1=CCC=C1C
Reaction energy: 20 ± 1 kcal/mol

Reactant: CSC1=C(C)CCC1Br
Product: C.C=C1CCC(Br)C1=S
Reaction energy: 19 ± 1 kcal/mol


Reactant: C1SC2=NNC12.COC1=CN(Cl)O1
Product: COC1(N2NC3=C2SC3)CN(Cl)O1
Reaction energy: -16 ± 1 kcal/mol


Reactant: C[C@H]1[C@H](F)[C@]1(C)P
Product: CCC(F)C(C)=P
Reaction energy: -12 ± 1 kcal/mol

Reactant: C[C@H]1[C@H](F)[C@]1(C)P
Product: C.C[C@@H]1C(=P)[C@H]1F
Reaction energy: 28 ± 1 kcal/mol


Reactant: ClN1N=C2CN21.NNC#CCl
Product: N[NH+]=C=C(Cl)C12CN1N(Cl)[N-]2
Reaction energy: -27 ± 2 kcal/mol


Reactant: C=CC(C#CC)(OC)C(C)=N
Product: C=O.CC#C/C(=C/C)C(C)=N
Reaction energy: 4 ± 1 kcal/mol

Reactant: C=CC(C#CC)(OC)C(C)=N
Product: C=CC(=C=CC)C(C)=N.C=O
Reaction energy: 6 ± 1 kcal/mol

Reactant: C=CC(C#CC)(OC)C(C)=N
Product: C=C=C1[C@H](C)[C@@]1(OC)C(C)=N
Reaction energy: 13 ± 1 kcal/mol

Reactant: C=CC(C#CC)(OC)C(C)=N
Product: C=C=N.CC#C/C(=C\C)OC
Reaction energy: 27 ± 1 kcal/mol

Reactant: C=CC(C#CC)(OC)C(C)=N
Product: C=C=C=C(C=C)C(C)=N.CO
Reaction energy: 20 ± 1 kcal/mol

Reactant: C=CC(C#CC)(OC)C(C)=N
Product: C=C=C(C#CC)C(C)=N.CO
Reaction energy: 21 ± 1 kcal/mol